Computed reactions and barriers (gas phase, electronic energies; reactants and products apart; from a machine-learned potential)

reactant: CC(=O)N/[CH:1]=[CH:2]/C.[N+](=[CH2:3])=[N-:4]
product: CC(=O)N[C@H:1]1[C@H:2](C)[N:4]=N[CH2:3]1
bonds: formed C1–C3, C2–N4
barrier: 16.0 ± 0.7 kcal/mol
reaction energy: -34.9 ± 0.7 kcal/mol

reactant: CC(=O)N/[CH:1]=[CH:2]/C.[N+](=[CH2:3])=[N-:4]
product: CC(=O)N[C@@H:1]1[C@@H:2](C)[CH2:3]N=[N:4]1
bonds: formed C1–N4, C2–C3
barrier: 16.7 ± 0.7 kcal/mol
reaction energy: -34.9 ± 0.7 kcal/mol

reactant: CC(=O)N/[CH:1]=[CH:2]/C.[N-]=[N+:4]=[CH2:3]
product: CC(=O)N[C@@H:1]1[C@@H:2](C)[CH2:3]1.N#[N:4]
bonds: broken C3–N4; formed C1–C3, C2–C3
barrier: 29.8 ± 0.7 kcal/mol
reaction energy: -61.5 ± 0.7 kcal/mol

reactant: C/C=C/N[C:1](C)=[O:2].[N+](=[CH2:3])=[N-:4]
product: C/C=C/N[C:1]1(C)[O:2][CH2:3]N=[N:4]1
bonds: formed C1–N4, O2–C3
barrier: 31.1 ± 0.7 kcal/mol
reaction energy: -7.2 ± 0.7 kcal/mol

reactant: C=[N+]=[N-:3].CC(=O)N/[CH:1]=[CH:2]/C
product: C=N[N:3]1[C@H:1](NC(C)=O)[C@H:2]1C
bonds: formed C1–N3, C2–N3
barrier: 32.0 ± 0.7 kcal/mol
reaction energy: -3.9 ± 0.7 kcal/mol

reactant: C=[N+]=[N-:2].CC(=O)N/C=C/[CH3:1]
product: C=N[NH:2][CH2:1]/C=C/NC(C)=O
bonds: broken C1–H3; formed C1–N2, H3–N2
barrier: 53.5 ± 2.1 kcal/mol
reaction energy: -14.1 ± 0.7 kcal/mol